Computed reactions and their energies (gas phase, electronic energies; products apart; closed-shell steps only)

CC([CH:1]=[O:2])[C:3](=C=[NH:4])CN → C[C@H]1[C@@H:1]([OH:2])[C@:3]1(C#[N:4])CN (rearrangement): broken N4-H5; formed C1-C3, O2-H5; energy change -43 ± 3 kJ/mol

CC(C(=C=N)C[NH2:3])[CH:1]=[O:2] → C[C@@H]1C(=C=N)C[NH:3][C@H:1]1[OH:2] (rearrangement): broken N3-H4; formed C1-N3, O2-H4; energy change -26 ± 3 kJ/mol

CC(C=O)[C:1](=C=[NH:2])[CH2:3][NH2:4] → CC(C=O)[C:1]#C[NH2:2].[CH2:3]=[NH:4] (fragmentation): broken C1-C3, N4-H5; formed N2-H5; energy change 145 ± 3 kJ/mol

CC(C(=[C:3]=N)[CH2:4]N)[CH:1]=[O:2] → CC1/C(=[CH:4]\N)[C:3](=N)[O:2][CH2:1]1 (rearrangement): broken C4-H5; formed C1-H5, O2-C3; energy change -116 ± 3 kJ/mol

CC(C=O)[C:1](=C=[NH:2])CN → C[C@@H](C=O)[C@H:1](C#[N:2])CN (rearrangement): broken N2-H3; formed C1-H3; energy change -108 ± 3 kJ/mol

CC(C=O)[C:1](CN)=[C:2]=[NH:3] → C[C@@H](C=O)[C@@:1]1(CN)[CH:2]=[N:3]1 (rearrangement): broken N3-H4; formed C1-N3, C2-H4; energy change 64 ± 3 kJ/mol

CCCC(N(C)C=N)[N:1]([CH3:2])[OH:3] → CCCC(N(C)C=N)[N:1]=[CH2:2].[OH2:3] (loss of water): broken N1-O3, C2-H4; formed O3-H4; energy change -84 ± 3 kJ/mol

CCC[CH:1](N(C)C=N)[N:2](C)[OH:3] → CCC[CH2:1]N(C)C=N.C[N:2]=[O:3] (fragmentation): broken C1-N2, O3-H4; formed C1-H4; energy change 100 ± 3 kJ/mol

CN(O)C(N(C)C=N)[CH2:3][CH2:2][CH3:1] → CN(O)C(N(C)C=N)[CH3:3].[CH2:1]=[CH2:2] (loss of ethylene): broken C1-H4, C2-C3; formed C3-H4; energy change 115 ± 3 kJ/mol

F[C@@:1]12CO[C@@H:2]1[O:3][NH:4]2 → F[C:1](CO[CH:2]=[O:3])=[NH:4] (rearrangement): broken C1-C2, O3-N4; energy change -335 ± 2 kJ/mol

F[C@:1]12NO[C@H:4]1[O:3][CH2:2]2 → F[C:1]1=[CH:4]ON1.[CH2:2]=[O:3] (retro-[2+2] cycloaddition): broken C1-C2, O3-C4; energy change 110 ± 2 kJ/mol

F[C@]12N[O:3][C@H:2]1O[CH2:1]2 → FC1(N[OH:3])[CH:1]=[O+][CH-:2]1 (rearrangement): broken C1-H4, C2-O3; formed O3-H4; energy change 215 ± 9 kJ/mol

N1O[C@@H]2[C@@:2]1([F:1])[CH2:3][O:4]2 → N1O[C@@H]2[C@@:2]1([CH2:3][F:1])[O:4]2 (rearrangement): broken F1-C2, C3-O4; formed F1-C3, C2-O4; energy change 32 ± 2 kJ/mol

CC(=[C:1]=O)[CH:2](C)[CH:3]=[S:4] → CC1=[C:2](C)[CH2:3][S:4][C:1]1=O (rearrangement): broken C2-H5; formed C1-S4, C3-H5; energy change -171 ± 2 kJ/mol

CC([C:1](C)=[C:2]=O)[CH:3]=S → C[C@@H]1[C@@:1](C)([CH:2]=O)[C:3]1=S (rearrangement): broken C3-H4; formed C1-C3, C2-H4; energy change 44 ± 2 kJ/mol

CC(C([CH3:1])=[C:2]=O)[CH:3]=[S:4] → CC1C(=[CH2:1])[C:2](=O)[S:4][CH2:3]1 (rearrangement): broken C1-H5; formed C2-S4, C3-H5; energy change -130 ± 2 kJ/mol

CC(=C=O)[CH:1](C)C=[S:2] → CC(=C=O)/[C:1](C)=C/[SH:2] ([1,3] hydrogen shift): broken C1-H3; formed S2-H3; energy change -20 ± 2 kJ/mol

CC(=C=O)[CH:1](C)C=[S:2] → CC(=C=O)/[C:1](C)=C\[SH:2] ([1,3] hydrogen shift): broken C1-H3; formed S2-H3; energy change -9 ± 2 kJ/mol